Computed reactions and their energies (gas phase, no zero-point energy; products apart; closed-shell steps only; from a machine-learned potential, ±3 kJ/mol)

From C=COC#CNC

| product | reaction energy (kJ/mol) | kind |
|---|---|---|
| CNC1=[C-][O+]=CC1 | +69 | ring closure (ring of 5) |
| C#C.CNC=C=O | +13 | loss of acetylene |
| CN=C=C1OC1C | -25 |  |
| C=CO[C]/C=N\C | +92 | [1,2] hydrogen shift |

From CSPCC(=O)O

| product | reaction energy (kJ/mol) | kind |
|---|---|---|
| C=C(O)OPSC | +80 | [1,3] shift of a group |
| C=C=O.CSPO | +120 | loss of ketene |
| CSPC=C(O)O | +83 | [1,3] hydrogen shift |
| CPSC.O=C=O | -24 | loss of carbon dioxide |
| CSPC=C=O.O | +133 | loss of water |
| CSP1CC(O)O1 | +39 |  |

From C/C(Br)=C(/C)C1SC1(C)C

| product | reaction energy (kJ/mol) | kind |
|---|---|---|
| CC1=CC(C)(C)SC1(C)Br | -77 | [1,3] shift of a group |
| CC(C)=C(S)/C(C)=C(\C)Br | +2 |  |
| C=C(C)C(S)/C(C)=C(\C)Br | +32 |  |
| Br.C=C=C(C)C1SC1(C)C | +137 | loss of hydrogen bromide |
| CC(=S)C(C)/C(C)=C(\C)Br | +8 |  |
| C=C(Br)/C(C)=C/SC(C)C | +23 |  |

From CC(F)[NH+]([BH2-]C1=CCO1)CCl

| product | reaction energy (kJ/mol) | kind |
|---|---|---|
| CC(F)N(BC1=CCO1)CCl.[H][H] | -6 | loss of hydrogen |
| C/C=[N+](\[BH2-]C1=CCO1)CCl.F | +45 | loss of hydrogen fluoride |
| C=[N+]([BH2-]C1=CCO1)C(C)F.Cl | +49 | loss of hydrogen chloride |
| C#C[BH2-][NH+](CCl)C(C)F.C=O | +73 | retro-[2+2] cycloaddition |
| CC(F)[NH+]1[BH2-]C2(CCO2)C1Cl | -37 |  |
| CC(F)NBC1=CCO1.CCl | -86 | loss of chloromethane |

From CCC/C=C(/N)SC

| product | reaction energy (kJ/mol) | kind |
|---|---|---|
| CCCCC(=N)SC | -33 | [1,3] hydrogen shift |
| CCCC=C=N.CS | +122 | loss of methanethiol |
| CCC/C=C(/[NH-])[SH+]C | +244 | [1,3] hydrogen shift |

From CCOC1=CNC1(F)Cl

| product | reaction energy (kJ/mol) | kind |
|---|---|---|
| CCO/C(C=N)=C(/F)Cl | -47 | ring opening |
| C=C.O=C1CNC1(F)Cl | +7 | loss of ethylene |
| CCOC1=CN=C1F.Cl | +161 | loss of hydrogen chloride |
| CCOC1=C(F)NC1Cl | +11 | [1,3] shift of a group |
| CCOC1=CN=C1Cl.F | +149 | loss of hydrogen fluoride |
| CCOC1(Cl)CN=C1F | -48 |  |
| CCO[C@]12CN1[C@]2(F)Cl | +63 |  |